Isomers by computed energy, kcal/mol (gas phase, electronic energies; best shapes found)

| isomer | energy |
|---|---|
| O=[N+]([O-])c1cccc(CBr)c1 | 0.0 |
| O=NOc1cccc(CBr)c1 | 1.4 ± 0.8 |
| [O-][N+]1=C2C=CC=C(CBr)C2O1 | 53.8 ± 0.8 |
| O=[N+]1C2=CC=C[C@@]([O-])(CBr)[C@@H]21 | 124.4 ± 0.8 |

---

| isomer | energy |
|---|---|
| C[C@@H]1C(=N)C[C@](C)(O)[C@]1(C)Cl | 0.0 |
| C[C@@H]1C(N)=C[C@](C)(O)[C@]1(C)Cl | 2.8 ± 0.8 |
| CC[C@@](C)(Cl)[C@@](C)(O)CC#N | 4.8 ± 0.8 |
| CC(=O)CC(=N)[C@@H](C)[C@@H](C)Cl | 7.7 ± 0.8 |
| CC(=N)[C@@H](C)[C@@](C)(Cl)C(C)=O | 7.7 ± 0.8 |
| C=C(N)[C@@H](C)[C@@](C)(Cl)C(C)=O | 12.1 ± 0.8 |
| C=C(N)[C@@H](C)[C@@](C)(Cl)C(=C)O | 23.8 ± 0.8 |

---

| isomer | energy |
|---|---|
| C=C(C)C(C)=C=O | 0.0 |
| C=C1CC(C)=C1O | 14.4 ± 0.3 |
| C[C@@]12C[C@@]1(C)C2=O | 20.7 ± 0.3 |

---

| isomer | energy |
|---|---|
| CCC1CSC(=S)SN1C=O | 0.0 |
| CC/C=C/SC(=S)SNC=O | 13.1 ± 0.8 |
| CC/C=C/SC(=S)S/N=C/O | 23.2 ± 0.8 |
| CC/C=C/SC(=S)SOC=N | 33.8 ± 0.8 |

---

| isomer | energy |
|---|---|
| N#CC1(C(=S)S)CCCS1 | 0.0 |
| N#CC1=C(S)SCCCS1 | 2.5 ± 0.7 |
| N#C[C@@]12SCCCS[C@@H]1S2 | 8.8 ± 0.7 |
| N=C=C1SCCCSC1=S | 19.6 ± 0.7 |
| C=CCSC(C#N)C(=S)S | 21.0 ± 0.7 |
| C=CCS/C(S)=C(\S)C#N | 21.4 ± 0.7 |
| C=CCSC(S)C(=S)C#N | 27.1 ± 0.7 |
| N#CC1=C([S-])[SH+]CCCS1 | 30.8 ± 0.7 |

---

| isomer | energy |
|---|---|
| F[C@@]1(Br)C=NC[C@@H]1CCl | 0.0 |
| F[C@@H]1C=NC[C@](Cl)(Br)C1 | 0.6 ± 0.6 |
| F[C@@H]1C=NC[C@@]1(Br)CCl | 2.2 ± 0.6 |
| F[C@@H]1C=NCC[C@]1(Cl)Br | 2.9 ± 0.6 |